Computed reactions and their energies (gas phase, electronic energies; products apart; closed-shell steps only; from a machine-learned potential, ±2 kJ/mol)

product, reaction energy (kJ/mol)

CO/C=C\C(=O)CF
CO/C(=C\C=O)CF	+10
O/C(=C\C1CO1)CF	+42
CO/C=C\C(O)=C/F	+38
C#CC(=O)CF.CO	+158
CN=C=C=C(O)O
CN=C=CC(=O)O	-155
CN=C=C=C=O.O	-21
N=C1CC(S)CNN1
NC1=NNCC(S)C1	-30
N=CC(S)CC(=N)N	-55
N=C1C=CCNN1.S	+73
N[C@]12C[C@H](S)CN1N2	+50
N=C1C[C-](S)C[NH2+]N1	+280
N=C1CC(S)[CH-]N[NH2+]1	+329
CC(=N)NNCC=S	+60
CNNC(=N)CC=S	+70
CSCC1=CCN2CNC1O2
C=C1CCN2CNC1O2.C=S	+120
CSCC1=CCN(O)CN[C]1	+180
CSCC1=CON(C=N)CC1	+10
CSC/C=C/CN1CN=CO1	+38